Calculated reactions, lowest barriers found (electronic energies, gas phase; products apart; closed-shell steps only; machine-learned potential, ±0.6 kcal/mol)

reaction, reaction energy, barrier (kcal/mol)
NC(N)Cc1ccco1 >> N.N=CCc1ccco1  14.9  56.3
NC(N)Cc1ccco1 >> C=C1CC=CO1.N=CN  28.2  56.6
NC(N)Cc1ccco1 >> Cc1ccco1.N=CN  9.9  69.7
NC(N)Cc1ccco1 >> N[C@H]1C[C@@]2(CC=CO2)N1  19.0  78.3
NC(N)Cc1ccco1 >> N[C@H]1C[C@]2(C=CCO2)N1  21.9  81.2
NC(N)Cc1ccco1 >> N[C@H]1C[C@]2(CC=CO2)N1  20.3  82.7